Isomers by computed energy, kcal/mol (gas phase, electronic energies; best shapes found; machine-learned potential, ±0.5 kcal/mol)

C=C(CN)C(Br)CC < C=C(CN)CC(C)Br < CC[C@H](Br)[C@]1(C)CN1
0.0, 0.5, 7.6

C=CC(=O)CBr < C=C1OCC1Br < BrCC1=CCO1 < Br[C@]12C[C@H]1CO2 < BrCC1=[O+][CH-]C1
0.0, 20.4, 26.2, 37.6, 66.4

C=C1[C@H](C)C=N[C@@]1(C)O < C=C(C(C)=O)C(C)C=N < C[C@@H]1C=N[C@@]2(C)O[C@@]12C < C=C1[C@H](C)[C]N[C@@]1(C)O
0.0, 3.7, 7.1, 31.9

CC(C)(F)/N=[NH+]/[NH-] < CC(C)(F)[N+](=N)[NH-] < CC(C)(F)N1NN1 < CC(C)(F)[NH+]1[N-]N1
0.0, 0.2, 22.7, 59.5